Calculated reactions and barriers (gas phase, electronic energies; products apart; from a machine-learned potential, ±0.02 eV)

C1NCC(N=[CH2:1])=[CH:2]O1 → C1NCC2=N[CH2:1][CH:2]2O1 (ring closure (ring of 4)): formed C1–C2; barrier 1.56 eV   reaction energy +0.46 eV

C=NC1=C[O:1][CH2:2][NH:3][CH2:4]1 → C=NC(C=[O:1])=[CH2:4].[CH2:2]=[NH:3] (retro-[4+2] cycloaddition): broken O1–C2, N3–C4; barrier 1.63 eV   reaction energy +1.03 eV

C=NC1=C[O:1][CH2:2][NH:3]C1 → C=N/C(=C/[OH:1])C[N:3]=[CH2:2] (rearrangement): broken O1–C2, N3–H4; formed O1–H4; barrier 1.79 eV   reaction energy +0.42 eV

C=N[C:1]1=C[O:2][CH2:3][NH:4]C1 → C=N[CH:1](C=[O:2])C[N:4]=[CH2:3] (rearrangement): broken O2–C3, N4–H5; formed C1–H5; barrier 2.34 eV   reaction energy +0.35 eV

C1=C(N=[CH2:1])[CH2:2]NCO1 → C1=C([N-][CH3:1])[CH:2]=[NH+]CO1 ([1,4] hydrogen shift): broken C2–H3; formed C1–H3; barrier 2.83 eV   reaction energy +1.54 eV

C1=[C:2](N=[CH2:1])[CH2:4][NH:3]CO1 → C(OC[N:3]=[CH2:4])=[C:2]=N[CH3:1] (rearrangement): broken C2–C4, N3–H5; formed C1–H5; barrier 3.46 eV   reaction energy +1.44 eV